Isomers, calculated energies in kcal/mol (gas phase, no zero-point energy; best shapes found)

C=C/C=N/C=C=S  0
C/C=C/N=C=C=S  15 ± 2
C[C@H]1S[C]C2=N[C@@H]21  54 ± 2

---

C[C@]1(Br)CC[C]N(N)[C@@H]1N  0
C#CN(N)C(N)C(C)(C)Br  12 ± 1
C=[C-][N+](=N)C(N)C(C)(C)Br  24 ± 1